Lowest calculated barriers found (gas phase, electronic energies; products apart; closed-shell steps only)

C=CC(C=O)NC(C)=O

| product | barrier (kcal/mol) | reaction energy (kcal/mol) |
|---|---|---|
| C=C/C(=C/O)NC(C)=O | 32.7 ± 0.6 | -3.1 ± 0.6 |
| C=C[C@H]1N=C(C)O[C@H]1O | 47.6 ± 0.6 | 3.4 ± 0.6 |
| C=CC(C=O)NC(=C)O | 67.5 ± 0.6 | 25.8 ± 0.6 |
| CC1=NC(C=O)CCO1 | 78.2 ± 0.6 | 0.4 ± 0.6 |

CN(C)/C=C/C(C=O)CF

| product | barrier (kcal/mol) | reaction energy (kcal/mol) |
|---|---|---|
| C[N+](C)=C/C=C(\C[O-])CF | 49.1 ± 0.7 | 45.0 ± 0.7 |
| CN(C)C1CC(CF)=CO1 | 53.0 ± 0.7 | -4.7 ± 0.7 |
| C=C(C=O)/C=C/N(C)C.F | 59.1 ± 0.7 | 3.8 ± 0.7 |
| CN(C)/C=C/C(=C/O)CF | 68.7 ± 0.7 | 5.2 ± 0.7 |

CO/C=C\CC=O

| product | barrier (kcal/mol) | reaction energy (kcal/mol) |
|---|---|---|
| COC1CC=CO1 | 64.7 ± 0.3 | -7.1 ± 0.3 |
| CC(C=O)CC=O | 78.1 ± 0.3 | -20.7 ± 0.3 |

COC(=O)/C=C/[C@H](C=O)[C@@H]1CO1

| product | barrier (kcal/mol) | reaction energy (kcal/mol) |
|---|---|---|
| COC(=O)/C=C/C(C=O)C(C)=O | 61.2 ± 2.1 | -28.4 ± 0.5 |
| C=O.O=C[C@@H](/C=C/[C]O)[C@@H]1CO1 | 104.9 ± 0.5 | 87.5 ± 0.5 |